Loss of hydrogen cyanide: 10 computed examples (gas phase, electronic energies; products apart; closed-shell steps only; ±0.6 kcal/mol)

(barrier, reaction energy; kcal/mol)
C=C=C(O)ON=C>>C#N.C=CC(=O)O  14.3  -73.2
C=NOC1=CCC(CC)C1=C>>C#N.C=C1C(=O)CCC1CC  25.2  -36.1
C=NP1C(CC)=CC1C>>C#N.CCC1=PC(C)C1  43.4  10.3
C=NN(CC)P(C)CC>>C#N.CCNP(C)CC  60.5  -11.0
COCN(C=N)CCCCO>>C#N.COCNCCCCO  68.2  18.8
CCC(=C=C(C)C)C#N>>C#N.C=C(C)C#CCC  70.6  29.4
CS/C=C(/C=N)CF>>C#N.CS/C=C/CF  74.8  12.8
N#C/C(O)=C/C(=O)CO>>C#N.O=C=CC(=O)CO  99.5  21.7
CC(C)(Cl)CC=N>>C#N.CC(C)(C)Cl  101.4  6.5
CC(O)CSCC=N>>C#N.CSCC(C)O  103.7  7.9